Lowest calculated barriers found (gas phase, electronic energies; products apart, ions in contact; closed-shell steps only)

Start: C=C(CC)NC(O)(F)CCC
→ C=C(CC)NC(=O)CCC.F: barrier 101 ± 3 kJ/mol; ΔE -10 ± 3 kJ/mol  (loss of hydrogen fluoride)
→ CCC(C)=N.CCCC(=O)F: barrier 107 ± 3 kJ/mol; ΔE -2 ± 3 kJ/mol
→ CCCC(O)(F)NC1(C)CC1: barrier 339 ± 9 kJ/mol; ΔE 44 ± 3 kJ/mol
→ C=C(CC)NC(=O)F.CCC: barrier 348 ± 3 kJ/mol; ΔE -8 ± 3 kJ/mol
→ C=C(CC)/N=C(/O)F.CCC: barrier 427 ± 3 kJ/mol; ΔE 76 ± 3 kJ/mol

---

Start: O=C(O)CC[C@H](O)[C@H](O)CO
→ OC[C@@H](O)[C@@H](O)CC=C(O)O: barrier 317 ± 2 kJ/mol; ΔE 92 ± 2 kJ/mol  ([1,3] hydrogen shift)
→ O.O=C(O)C/C=C/C(O)CO: barrier 318 ± 2 kJ/mol; ΔE 61 ± 2 kJ/mol  (loss of water)
→ O.O=C(O)CCC(O)/C=C/O: barrier 324 ± 2 kJ/mol; ΔE 51 ± 2 kJ/mol  (loss of water)
→ CC[C@H](O)[C@H](O)CO.O=C=O: barrier 334 ± 2 kJ/mol; ΔE -19 ± 2 kJ/mol  (loss of carbon dioxide)
→ O.O=C=CC[C@H](O)[C@H](O)CO: barrier 338 ± 2 kJ/mol; ΔE 162 ± 2 kJ/mol  (loss of water)
→ O=C(O)CCCO.O=CCO: barrier 413 ± 2 kJ/mol; ΔE 70 ± 2 kJ/mol

---

Start: CSC(=O)[C@@]1(N=S)N[C@@H](O)N1
→ CSC(=O)/C(=N/S)NC(=N)O: barrier 172 ± 9 kJ/mol; ΔE -179 ± 9 kJ/mol
→ CSC(=O)C(=N)N=S.N=CO: barrier 174 ± 9 kJ/mol; ΔE 24 ± 9 kJ/mol  (retro-[2+2] cycloaddition)
→ CSC(=O)C(N)(N=S)NC=O: barrier 178 ± 9 kJ/mol; ΔE -104 ± 9 kJ/mol

---

Start: C[SiH2]C/C(C)=C/Br
→ C[Si@H]1C[C@]1(C)CBr: barrier 236 ± 2 kJ/mol; ΔE 34 ± 2 kJ/mol
→ C.C/C(C=[SiH2])=C\Br: barrier 387 ± 2 kJ/mol; ΔE 199 ± 2 kJ/mol  (loss of methane)
→ C[C@H]1C[SiH2]C[C@@H]1Br: barrier 442 ± 2 kJ/mol; ΔE -57 ± 2 kJ/mol

---

Start: C[C@@]1(F)C=NS[C@@](C)(F)N1
→ CC1=NC(C)(F)C=NS1.F: barrier 148 ± 3 kJ/mol; ΔE 11 ± 3 kJ/mol  (loss of hydrogen fluoride)
→ CC1=NC(C)(F)SN=C1.F: barrier 166 ± 3 kJ/mol; ΔE 27 ± 3 kJ/mol  (loss of hydrogen fluoride)
→ C/C(F)=N\C(C)(F)/C=N\S: barrier 201 ± 3 kJ/mol; ΔE 62 ± 3 kJ/mol

---

Start: N#CC=[OH+]
→ [C-]#[N+]C=[OH+]: barrier 215 ± 1 kJ/mol; ΔE 37 ± 1 kJ/mol  ([1,2] shift of a group)
→ [NH+]#CC=O: barrier 232 ± 1 kJ/mol; ΔE -50 ± 1 kJ/mol  ([1,4] hydrogen shift)
→ N#CC#[O+].[H][H]: barrier 378 ± 1 kJ/mol; ΔE 162 ± 1 kJ/mol  (loss of hydrogen)
→ N=C=C=[OH+]: barrier 402 ± 1 kJ/mol; ΔE 100 ± 1 kJ/mol  ([1,3] hydrogen shift)
→ [CH]N=C=[OH+]: barrier 468 ± 1 kJ/mol; ΔE 97 ± 1 kJ/mol

---

Start: N#C[C@H](O)[C@@H](O)CN
→ N=C=CO.NCC=O: barrier 246 ± 2 kJ/mol; ΔE 209 ± 2 kJ/mol
→ N=C1NC[C@H](O)[C@H]1O: barrier 283 ± 2 kJ/mol; ΔE -28 ± 2 kJ/mol
→ N#C/C(O)=C\CN.O: barrier 295 ± 2 kJ/mol; ΔE 58 ± 2 kJ/mol  (loss of water)
→ N#C/C=C(/O)CN.O: barrier 345 ± 2 kJ/mol; ΔE 7 ± 2 kJ/mol  (loss of water)
→ NCC(O)C=O.[C-]#[NH+]: barrier 354 ± 2 kJ/mol; ΔE 142 ± 2 kJ/mol
→ N=C1O[C@@H](CN)[C@H]1O: barrier 356 ± 2 kJ/mol; ΔE 44 ± 2 kJ/mol
→ N=C1O[C@@H]1[C@@H](O)CN: barrier 365 ± 2 kJ/mol; ΔE 122 ± 2 kJ/mol

---

Start: CO[C@H](O)[C@@H](O)CC(N)=O
→ CO.NC(=O)CC(O)C=O: barrier 208 ± 3 kJ/mol; ΔE 68 ± 3 kJ/mol  (loss of methanol)
→ CO[C@H](O)[C@H](C)O.N=C=O: barrier 381 ± 3 kJ/mol; ΔE 79 ± 3 kJ/mol  (loss of isocyanic acid)

---

Start: CC(=O)CC[C@H](O)[C@H](O)C(C)C
→ CC(=O)C/C=C/C(O)C(C)C.O: barrier 317 ± 2 kJ/mol; ΔE 62 ± 2 kJ/mol  (loss of water)
→ CC(=O)CCC(O)C=O.CCC: barrier 381 ± 2 kJ/mol; ΔE 56 ± 2 kJ/mol

---

Start: C[C@H](O)[C@H](O)CN
→ C=CC(O)CN.O: barrier 317 ± 2 kJ/mol; ΔE 74 ± 2 kJ/mol  (loss of water)
→ C/C=C(\O)CN.O: barrier 318 ± 2 kJ/mol; ΔE 45 ± 2 kJ/mol  (loss of water)
→ CC(O)CC=O.N: barrier 326 ± 2 kJ/mol; ΔE 29 ± 2 kJ/mol  (loss of ammonia)
→ CC(O)/C=C\N.O: barrier 327 ± 2 kJ/mol; ΔE 52 ± 2 kJ/mol  (loss of water)
→ C/C(O)=C/CN.O: barrier 331 ± 2 kJ/mol; ΔE 34 ± 2 kJ/mol  (loss of water)
→ CC(O)C(=O)CN.[H][H]: barrier 379 ± 2 kJ/mol; ΔE 101 ± 2 kJ/mol  (loss of hydrogen)
→ CC=O.NCCO: barrier 428 ± 2 kJ/mol; ΔE 79 ± 2 kJ/mol  (loss of acetaldehyde)
→ CC(O)C=O.CN: barrier 431 ± 2 kJ/mol; ΔE 81 ± 2 kJ/mol  (loss of methylamine)

---

Start: OCC(O)CO
→ O.O/C=C\CO: barrier 300 ± 1 kJ/mol; ΔE 42 ± 1 kJ/mol  (loss of water)
→ CC(=O)CO.O: barrier 305 ± 1 kJ/mol; ΔE -17 ± 1 kJ/mol  (loss of water)
→ O.OCC1CO1: barrier 310 ± 1 kJ/mol; ΔE 107 ± 1 kJ/mol  (loss of water)
→ O.O=CCCO: barrier 312 ± 1 kJ/mol; ΔE 11 ± 1 kJ/mol  (loss of water)
→ O.O/C=C/CO: barrier 313 ± 1 kJ/mol; ΔE 52 ± 1 kJ/mol  (loss of water)
→ C=C(O)CO.O: barrier 321 ± 1 kJ/mol; ΔE 38 ± 1 kJ/mol  (loss of water)
→ CO.O=CCO: barrier 367 ± 1 kJ/mol; ΔE 77 ± 1 kJ/mol  (loss of methanol)
→ O=C(CO)CO.[H][H]: barrier 371 ± 1 kJ/mol; ΔE 92 ± 1 kJ/mol  (loss of hydrogen)
→ O=CC(O)CO.[H][H]: barrier 389 ± 1 kJ/mol; ΔE 103 ± 1 kJ/mol  (loss of hydrogen)
→ C=O.OCCO: barrier 412 ± 1 kJ/mol; ΔE 96 ± 1 kJ/mol  (loss of formaldehyde)

---

Start: N1C2=C1SOS2
→ N=c1[c-][s+]os1: barrier 7 ± 2 kJ/mol; ΔE -206 ± 2 kJ/mol  (ring opening)